Computed reactions, easiest found (gas phase, electronic energies; products apart; machine-learned potential)

**CCCO[C@@]1(C)N[C@@H](C)CO1**
* CC1=NC(C)CO1.CCCO, Ea = 1.92 ± 0.03 eV, ΔE = 0.34 ± 0.03 eV
* C=C1NC(C)CO1.CCCO, Ea = 2.23 ± 0.03 eV, ΔE = 0.99 ± 0.03 eV
* C.CCCOC1=NC(C)CO1, Ea = 3.77 ± 0.04 eV, ΔE = 0.25 ± 0.03 eV
* C.CCCOC1(C)N=CCO1, Ea = 3.90 ± 0.09 eV, ΔE = 0.60 ± 0.03 eV
* CC(=O)NC(C)C=O.CCC, Ea = 3.91 ± 0.03 eV, ΔE = -0.30 ± 0.03 eV

* * *

**C#C[C@@]1(Cl)CC[C@H](C)S1**
* C#CC1=CCC(C)S1.Cl, Ea = 1.52 ± 0.03 eV, ΔE = 0.46 ± 0.03 eV
* CC1CCC(=C=CCl)S1, Ea = 1.69 ± 0.03 eV, ΔE = -0.23 ± 0.03 eV
* C=C=C(Cl)CCC(C)=S, Ea = 2.27 ± 0.03 eV, ΔE = 0.43 ± 0.03 eV
* C#CC(S)(Cl)CCC=C, Ea = 3.10 ± 0.03 eV, ΔE = 0.99 ± 0.03 eV